Calculated relative energies of isomers, kcal/mol (gas phase, electronic energies; best shapes found; ±0.8 kcal/mol)

| isomer | energy |
|---|---|
| N#Cc1ccc(/C=C(\N)[O-])cc1 | 0 |
| N#Cc1ccc(CC(=N)[O-])cc1 | 5 |
| N#Cc1c[c-]c(CC(N)=O)cc1 | 25 |
| N#C[C-]1C=CC2(C=C1)CC(=O)N2 | 28 |
| N#CC1=CC2NC(=O)CC2=C[CH-]1 | 28 |
| N#CC1=C[CH-]C2=CC1NC(=O)C2 | 61 |
| N#CC12C=C[C-](C=C1)CC(=O)N2 | 71 |

| isomer | energy |
|---|---|
| COC1(C)CNCCO1 | 0 |
| CO/C(C)=C\NCCO | 16 |
| C=C(CNCCO)OC | 20 |
| C=NCC(C)(OC)OC | 23 |
| COC1(C)C[NH2+]C[CH-]O1 | 71 |